FCc1ccccc1 with 10 partners: lowest computed barriers found (gas phase, electronic energies; relative to separate molecules; from a machine-learned potential, ±0.8 kcal/mol)

| partner | products | barrier (kcal/mol) | reaction energy (kcal/mol) |
|---|---|---|---|
| methylborane | CBC1C=C(CF)C=CC1 | 18 | 0 |
| phosphaethene | FC[C@@]12C=C[C@@H](C=C1)PC2 | 18 | -8 |
| formonitrile oxide | FC[C@]12C=CC=C[C@H]1ON=C2 | 22 | -12 |
| nitrone | CN1C[C@H]2C(CF)=CC=C[C@H]2O1 | 23 | 1 |
| dimethylborane | CB(C)C1(CF)C=CC=CC1 | 26 | 1 |
| cyclopentadiene | FC[C@@]12C=C[C@@H](C=C1)[C@H]1C=CC[C@H]12 | 33 | 3 |
| vinyl alcohol | O[C@H]1C[C@@H]2C=C[C@@]1(CF)C=C2 | 37 | 2 |
| hydrogen bromide | FC[C@@H]1C=C[C@@H](Br)C=C1 | 40 | 13 |
| imidazole | FCC1=CC=C[C@H]2[C@@H]1[C@@H]1N=C[C@H]2N1 | 42 | 27 |
| hydrogen chloride | FCC1(Cl)C=CCC=C1 | 45 | 15 |